Calculated reaction energies (gas phase, electronic energies; reactants and products apart)

CC(=N)C(=[CH2:3])[OH:4].O=C1CC1[N:2]=[NH:1] → CC(=N)C([CH2:3][NH:1][NH:2]C1CC1=O)=[O:4] (addition): broken O4–H5; formed N1–C3, N2–H5; ΔE = -13.7 ± 0.8 kcal/mol

CC(=N)[C:4](O)=[CH2:3].N=NC1C(=[O:2])[CH2:1]1 → CC(=N)[C@H:4](O)[CH2:3][O:2]C1=[CH:1][C@@H]1N=N (addition): broken C1–H5; formed O2–C3, H5–C4; ΔE = 11.7 ± 0.8 kcal/mol

BC(C(F)(CNO)O[SH:2])=[O:1] → BC(C(F)(CNO)O[S-:2])=[OH+:1] ([1,5] hydrogen shift): broken S2–H3; formed O1–H3; ΔE = 26.3 ± 2.1 kcal/mol

ONCC(F)(OS)[C:2]([BH2:1])=[O:3] → ONC[C@@](F)(OS)[C@@H:2]1[BH:1][O:3]1 (rearrangement): broken B1–H4; formed B1–O3, C2–H4; ΔE = -24.6 ± 0.7 kcal/mol

BC(=O)C(F)(OS)[CH2:1][NH:2][OH:3] → BC(=O)C(F)(OS)[CH:1]=[NH:2].[OH2:3] (loss of water): broken C1–H4, N2–O3; formed O3–H4; ΔE = -17.9 ± 0.7 kcal/mol

CN1O[C@@:1]([OH:2])([Br:3])C[C@@H]1N → CN1O[C:1](=[O:2])CC1N.[BrH:3] (loss of hydrogen bromide): broken C1–Br3, O2–H4; formed Br3–H4; ΔE = -1.9 ± 0.7 kcal/mol

CN1[C@@H](N)C[C@@:2](Br)([OH:3])[O:1]1 → CN(C(N)C[C:2](Br)=[O:3])[OH:1] (rearrangement): broken O1–C2, O3–H4; formed O1–H4; ΔE = -0.7 ± 0.7 kcal/mol

N[C@H]1C[C@](O)(Br)[O:3][N:2]1[CH3:1] → NC(CC(O)(Br)[OH:3])[N:2]=[CH2:1] (rearrangement): broken C1–H4, N2–O3; formed O3–H4; ΔE = -27.9 ± 0.7 kcal/mol

C[N:1]1O[C@@](O)(Br)C[C@@H:2]1[NH2:3] → C[NH:1]OC(O)(Br)C[CH:2]=[NH:3] (rearrangement): broken N1–C2, N3–H4; formed N1–H4; ΔE = 10.0 ± 0.6 kcal/mol